Calculated barriers (gas phase, no zero-point energy; machine-learned potential, ±0.6 kcal/mol)

reaction, barrier (kcal/mol)
C[BH-](C)[OH+]CB(O)O>>CB(C)OCB(O)O.[H][H],23.7
C[BH-](C)[OH+]CB(O)O>>C.CBOCB(O)O,27.8
C[BH-](C)[OH+]CB(O)O>>CB(C)O.CB(O)O,59.0
C[BH-](C)[OH+]CB(O)O>>C[OH+][BH-](C)C.O=BO,77.7